Calculated relative energies of isomers, kJ/mol (gas phase, no zero-point energy; best shapes found; machine-learned potential)

isomer,energy
C=CC(F)(N=C=S)N(O)CCl,0
C[C@@H]1ON(CCl)[C@]1(F)N=C=S,9 ± 3
CC(O/N=C\Cl)/C(F)=N\C=S,16 ± 3
C=CON(CCl)/C(F)=N\C=S,78 ± 3

---

isomer,energy
CC1(F)CS1,0
CC(=S)CF,7 ± 1
C/C(S)=C\F,22 ± 1
C=C(S)CF,24 ± 2
C=C(C)SF,61 ± 1

---

isomer,energy
C/C=C1/CNCS/C1=C\F,0
C=NC/C(=C/C)C(=S)CF,63 ± 3
C=NCC(=C/C)/C(S)=C/F,67 ± 3

---

isomer,energy
CS(=O)(=O)CC(=S)c1ccc(Cl)cc1,0
C=C(SOS(C)=O)c1ccc(Cl)cc1,101 ± 4
C=S1(=O)CC(S)(c2ccc(Cl)cc2)O1,224 ± 4